Loss of ammonia, calculated reaction energy and barrier (electronic energies, gas phase; products apart; closed-shell steps only; from a machine-learned potential, ±0.6 kcal/mol)

(reaction energy, barrier; kcal/mol)
COC(=S)C(=O)C(C)(N)O → COC(=S)C(=O)C(C)=O.N: 12.4, 47.8
COC(=O)NC(C)(N)N → COC(=O)NC(C)=N.N: 11.1, 53.6
CCC(N)/C=N\CCN → CC/C=C\N=C\CN.N: 8.3, 58.0
CCN1C[C@H]1[C@H](N)CS → CCN1CC1/C=C/S.N: 16.6, 67.1
CSC(=O)N(CO)C(C)N → C=CN(CO)C(=O)SC.N: 18.2, 72.3
CC(C)(N)C(C)(O)O → C=C(C)C(C)(O)O.N: 21.4, 76.9